[1,5] shift of a group, calculated (gas phase, no zero-point energy; closed-shell steps only)

reaction energy, barrier in kcal/mol
- COC(=C=S)OC1=C(C)N1 → COC1=[O+]C(=N)C(C)=C1[S-]: -100 ± 1, 8 ± 1
- C/C=C/C(CC)=C1/CC1F → C=C1C(CC)=C[C@H](C)[C@H]1F: -38 ± 1, 44 ± 1
- NC1C=CN=CC1=O → NC1N=CC=CC1=O: -5 ± 1, 52 ± 1
- C=C1ON[SiH2]C/C1=C/OC → CCC1=C(C=O)C[SiH2]NO1: -24 ± 1, 54 ± 1
- CC1C(=O)C=C(O)N1C → C/N=C(O)/C=C1/OC1C: +44 ± 1, 58 ± 1
- O=C(F)C#CN1CC1 → FC1=C=C=NCCO1: +15 ± 1, 59 ± 2
- C=C(C)/N=C1\CC(=O)C(=O)O1 → CC1=NC(=O)CC(=O)C(=O)C1: -5 ± 1, 63 ± 1
- CCO/N=C(N)\C(C)=C\OC → CCC(OC)/C(C)=C(/N)N=O: +6 ± 1, 64 ± 1
- C=C(O)/C(CC)=C(/C)NCC → CCC/C(O)=C(/CC)C(C)=N: -10 ± 1, 66 ± 1
- C=NC1=C=CC=C(F)C1 → C=NC1(F)C=CC#CC1: +15 ± 1, 66 ± 1
- CS/C(=C\N=N)CCBr → CN/N=C\C(=S)CCBr: -9 ± 1, 68 ± 1
- NCC(=C=CCS)/C(N)=C/S → C#C/C(CN)=C(/N)C(S)CS: -1 ± 1, 71 ± 2